Loss of formaldehyde: 10 computed examples (electronic energies, gas phase; products apart; closed-shell steps only; ±0.6 kcal/mol)

reaction energy in kcal/mol
- C#CC(CO)/N=C/O → C#C/C=N\CO.C=O: +33.3
- NCC(C#CSCO)CCl → C=O.NCC(C#CS)CCl: +23.4
- C#CC(CO)/N=C/O → C=C=C/N=C/O.C=O: +19.8
- CNC(O)=C=C(F)OC → C=O.CNC(O)C#CF: +43.0
- COC/C(S)=C(/C)O → C=C(S)C(C)O.C=O: +16.1
- N=C(CCO)C(=O)F → C=O.CC(=N)C(=O)F: +17.9
- COC(Cl)CCO → C=O.COC(C)Cl: +19.0
- N=C(CCO)C(=O)F → C=C(N)C(=O)F.C=O: +17.5
- CO/C(C#CS)=C/C[SiH3] → C=O.[SiH3]CC=C=C=CS: +19.9
- CCC(P)(P)C=O → C=O.CC=C(P)P: +28.9